Calculated reaction energies (gas phase, electronic energies; relative to separate molecules; products apart, ions in contact; closed-shell steps only; machine-learned potential)

CC(F)CC(=O)C(N)N
1. CC(F)CC(=O)C=N.N; reaction energy +63 ± 3 kJ/mol  (loss of ammonia)
2. C/C=C/C(=O)C(N)N.F; reaction energy +56 ± 3 kJ/mol  (loss of hydrogen fluoride)
3. C=CCC(=O)C(N)N.F; reaction energy +74 ± 3 kJ/mol  (loss of hydrogen fluoride)
4. C=C(O)C(N)N.C=CF; reaction energy +154 ± 3 kJ/mol
5. C=C(C)F.NC(N)C=O; reaction energy +121 ± 3 kJ/mol

C=C(O)CCC.C[C@@H]1[C@@H](O)[C@@H]1Cl
1. CCC[C@@](C)(O)O[C@@H]1[C@@H](C)[C@H]1Cl; reaction energy -93 ± 4 kJ/mol  (addition)
2. CCC[C@@H](O)CO[C@@H]1[C@@H](C)[C@H]1Cl; reaction energy -47 ± 4 kJ/mol  (addition)

FC1=C[C@@]2(Cl)O[C@H]2C1
1. C=C(F)/C=C(/Cl)C=O; reaction energy -24 ± 2 kJ/mol
2. O=C1C=C(F)CC1Cl; reaction energy -125 ± 2 kJ/mol
3. F[C@]12C=C(Cl)O[C@H]1C2; reaction energy +26 ± 2 kJ/mol  ([1,3] shift of a group)
4. OC1C=C(F)C=C1Cl; reaction energy -42 ± 2 kJ/mol

N/C=C1\CN2CC1S2
1. [NH2+]=CC1=CCN([S-])C1; reaction energy +24 ± 9 kJ/mol  (ring opening)

C=C1CC(=S)O1.CN1OC(=S)P1#[N+][O-]
1. C=C1CC([S-])([N+](=O)P2C(=S)ON2C)O1; reaction energy -34 ± 4 kJ/mol  (addition)

C#COC(=C=O)CC
1. C=C=O.CC=C=C=O; reaction energy -72 ± 1 kJ/mol  (loss of ketene)
2. CCC#COC=C=O; reaction energy +6 ± 1 kJ/mol  ([3,3] sigmatropic shift)

C[C@@](O)(S)[C@]1(C)CCN1
1. CC(=S)C1(C)CCN1.O; reaction energy +50 ± 3 kJ/mol  (loss of water)
2. CC(=O)C1(C)CCN1.S; reaction energy +39 ± 3 kJ/mol  (loss of hydrogen sulfide)
3. C=C(O)C1(C)CCN1.S; reaction energy +73 ± 3 kJ/mol  (loss of hydrogen sulfide)
4. C.CC1(C(=O)S)CCN1; reaction energy +12 ± 3 kJ/mol  (loss of methane)

C=C1NC(=C)C1(F)N=O
1. C=c1[nH]c(=C)[n+]([O-])c1F; reaction energy -125 ± 3 kJ/mol  ([1,2] shift of a group)
2. C=C1NC(=C)C(F)=NO1; reaction energy -142 ± 3 kJ/mol  ([1,3] shift of a group)
3. C=C1[N-]C(=C)C1(F)[NH+]=O; reaction energy +99 ± 9 kJ/mol  ([1,4] hydrogen shift)
4. C=C1N2C[C@@H]2[C@@]1(F)N=O; reaction energy +69 ± 3 kJ/mol

C#C/N=C1/CC=N1
1. C#CN=C=NC=C; reaction energy -28 ± 2 kJ/mol  (ring opening)
2. C=C=NC1=CC=N1; reaction energy +96 ± 2 kJ/mol  ([1,5] hydrogen shift)

C[Si]1(C)CCC1(N)N
1. C[Si]1(C)CCC1=N.N; reaction energy +54 ± 2 kJ/mol  (loss of ammonia)

CC(C)(C)[N+]#C/C=C/CCl
1. CCC(C)=[N+]=C/C=C/CCl; reaction energy -6 ± 3 kJ/mol
2. CC1(C)C[N+]1=C=CCCCl; reaction energy +139 ± 3 kJ/mol
3. C#CCCl.C#[N+]C(C)(C)C; reaction energy +189 ± 3 kJ/mol
4. C[N+]1=C(/C=C/CCl)C1(C)C; reaction energy +95 ± 3 kJ/mol

C=COCl.OC(=C=S)CF
1. O=CCS[C]C(O)(Cl)CF; reaction energy -165 ± 3 kJ/mol
2. O=CCC(O)(CF)C(=S)Cl; reaction energy -361 ± 3 kJ/mol
3. C=C[O-].OC(Cl)(C#[S+])CF; reaction energy -19 ± 9 kJ/mol  (halogen transfer)
4. CC(OCl)C(=S)C(=O)CF; reaction energy -183 ± 3 kJ/mol  (addition)